Loss of propene: 6 computed examples (electronic energies, gas phase; products apart; closed-shell steps only)

(reaction energy, barrier; kcal/mol)
CC(C)NC(=O)C=N>>C=CC.N=CC(=N)O  32.6 ± 0.6  64.3 ± 0.6
CC(C)SN=C=C=C=O>>C=CC.O=C=C=CN=S  61.3 ± 2.1  67.1 ± 2.1
C=C(C#N)N(OC)C(C)C>>C=CC.CO/N=C(\C)C#N  11.4 ± 0.7  53.0 ± 0.7
CC(C)[C@]1(C)C(=O)CC[C@@H]1F>>C=CC.CC1=C(O)CCC1F  31.5 ± 0.8  59.1 ± 0.8
CCC[SiH](C)N>>C=CC.C[SiH2]N  31.6 ± 0.4  75.0 ± 0.4
C=CCC(O)(O)C(C)C>>C=CC.CC(C)C(=O)O  -0.7 ± 0.4  77.0 ± 0.4